C=C(C)F with 6 partners: lowest calculated barriers found (gas phase, no zero-point energy; relative to separate molecules; from a machine-learned potential)

barrier and reaction energy in kcal/mol
formonitrile oxide → CC1(F)CC=NO1   14.1 ± 0.5   -53.3 ± 0.5
phosphaethene → C=C(F)CPC   19.1 ± 0.4   -27.1 ± 0.4
hydrogen bromide → CC(C)(F)Br   27.6 ± 0.4   -22.2 ± 0.4
imidazole → C[C@]1(F)C[C@@H]2C=N[C@H]1N2   29.4 ± 0.6   -4.9 ± 0.6
pyridine → C[C@]1(F)C[C@@H]2C=C[C@H]1C=N2   33.7 ± 0.8   -6.3 ± 0.8
hydrogen cyanide → C=C(F)CC=N   35.6 ± 0.4   -6.5 ± 0.4